Calculated reactions, lowest barriers found (gas phase, no zero-point energy; reactants and products apart)

reactant: C=C(C)OC(C)=O
product: CC(=O)CC(C)=O
reaction energy: -0.18 ± 0.01 eV
barrier: 2.06 ± 0.01 eV

reactant: C=C(C)OC(C)=O
product: C#CC.CC(=O)O
reaction energy: +1.15 ± 0.01 eV
barrier: 2.46 ± 0.01 eV

reactant: C=C(C)OC(C)=O
product: C=C=C.CC(=O)O
reaction energy: +1.21 ± 0.01 eV
barrier: 2.61 ± 0.01 eV

reactant: C=C(C)OC(C)=O
product: C=C=O.CC(C)=O
reaction energy: +0.99 ± 0.01 eV
barrier: 2.72 ± 0.01 eV

reactant: C=C(C)OC(C)=O
product: C=C(C)OC(=C)O
reaction energy: +1.10 ± 0.01 eV
barrier: 3.23 ± 0.01 eV

reactant: C=C(C)OC(C)=O
product: C=C1CC(C)(O)O1
reaction energy: +0.87 ± 0.01 eV
barrier: 3.25 ± 0.01 eV

reactant: C=C(C)OC(C)=O
product: C=C1COC(C)O1
reaction energy: +0.71 ± 0.01 eV
barrier: 3.94 ± 0.09 eV


reactant: C=CC=C.O=[N+]([O-])O
product: C=CC(C)O[N+](=O)[O-]
reaction energy: -0.68 ± 0.02 eV
barrier: 1.20 ± 0.02 eV

reactant: C=CC=C.O=[N+]([O-])O
product: C=CC1CON(O)O1
reaction energy: -0.24 ± 0.03 eV
barrier: 1.29 ± 0.02 eV

reactant: C=CC=C.O=[N+]([O-])O
product: C/C=C/CO[N+](=O)[O-]
reaction energy: -0.66 ± 0.02 eV
barrier: 1.58 ± 0.03 eV


reactant: C=C/C=C/C(=C)C.O=CO
product: C=C/C=C/C(C)(C)OC=O
reaction energy: -0.48 ± 0.02 eV
barrier: 1.63 ± 0.02 eV

reactant: C=C/C=C/C(=C)C.O=CO
product: C=C(C)[C@@H]1C=CCO[C@H]1O
reaction energy: -0.16 ± 0.02 eV
barrier: 1.78 ± 0.02 eV